Calculated reaction energies (gas phase, no zero-point energy; products apart; from a machine-learned potential, ±0.5 kcal/mol)

product, reaction energy (kcal/mol)

Reactions of N#CCC(=O)S
N#CCC(O)=S	2.3
C=C=N.O=C=S	15.1
N#C/C=C(/O)S	11.4
N#CC=C=O.S	27.7
CC#N.O=C=S	-12.8
N=C=CC(=O)S	18.8


Reactions of C=C(C)CC(=O)S
C=C(C)CC(O)=S	2.4
C=C(C)C.O=C=S	-7.5
C=C(C)C=C=O.S	27.0


Reactions of O=C(S)C[N+](=O)[O-]
C=[N+]([O-])O.O=C=S	1.4
O=C(S)/C=[N+](/[O-])O	4.0
C=[N+]([O-])OC(=O)S	11.9
O=C(S)/C=[N+](\[O-])O	9.9
O=NOCC(=O)S	-1.9


Reactions of O=C(S)Cc1cccs1
OC(=S)Cc1cccs1	2.0
C=C1CC=CS1.O=C=S	12.2
O=C1C[C@@H]2SC=C[C@H]2S1	7.7
O/C(S)=C/c1cccs1	14.9
O=CC(S)c1cccs1	11.3
Cc1cccs1.O=C=S	-8.5


Reactions of C=CCCC(=O)S
C=CCCC(O)=S	2.4
CC1CCC(=S)O1	-9.8
C=CCOC(=C)S	28.3
S=C1CCCCO1	-2.9
O=C1CCCCS1	-18.0
OC1(S)CC=CC1	0.8
CC1CC=C(S)O1	4.8
C=CCC.O=C=S	-6.4